Calculated reactions (electronic energies, gas phase; closed-shell steps only; from a machine-learned potential, ±0.5 kcal/mol)

CC1OC(Cl)=C1N=O

| product | barrier (kcal/mol) |
|---|---|
| C/C=C(\N=O)C(=O)Cl | 21.2 |
| C=COC(Cl)=C=NO | 62.2 |

* * *

N=C(C#CO)CO

| product | barrier (kcal/mol) |
|---|---|
| C=O.N=C=C=CO | 51.2 |
| NC(=C=C=O)CO | 62.2 |
| N=C(C=C=O)CO | 62.6 |
| N=C1C=C(O)OC1 | 73.0 |
| C#CO.N#CCO | 92.9 |
| C=O.N=CC#CO | 102.8 |

* * *

C[C@@H]1OCCO[Si@@H]1N

| product | barrier (kcal/mol) |
|---|---|
| C=C[SiH](N)OCCO | 65.8 |

* * *

C/C=N/C/N=C/C

| product | barrier (kcal/mol) |
|---|---|
| C=NCC.CC#N | 44.6 |